Calculated reactions, lowest barriers found (gas phase, electronic energies; reactants and products apart; machine-learned potential, ±3 kJ/mol)

Reactions of Cl[SiH2]c1ccc(Cl)cc1.F
- Cl.F[SiH2]c1ccc(Cl)cc1: Ea = 111 kJ/mol, reaction energy -34 kJ/mol
- F[SiH](Cl)c1ccc(Cl)cc1.[H][H]: Ea = 139 kJ/mol, reaction energy -128 kJ/mol
- Clc1ccccc1.F[SiH2]Cl: Ea = 154 kJ/mol, reaction energy -137 kJ/mol
- F[Si@@H](Cl)[C@H]1C=CC(Cl)=CC1: Ea = 217 kJ/mol, reaction energy -127 kJ/mol
- F[Si@@H](Cl)[C@@H]1C=CC(Cl)=CC1: Ea = 217 kJ/mol, reaction energy -134 kJ/mol
- F[C@@H]1C=C(Cl)C=C[C@H]1[SiH2]Cl: Ea = 250 kJ/mol, reaction energy 81 kJ/mol